Lowest calculated barriers found (gas phase, electronic energies; products apart; ±1 kcal/mol)

O=P(O)(O)OP(=O)(O)OCC1CCC1

| product | barrier (kcal/mol) | reaction energy (kcal/mol) | kind |
|---|---|---|---|
| O=P([O-])(O)O[P+](O)(O)OCC1CCC1 | 12.3 | 11.7 | [1,5] hydrogen shift |
| C=C1CCC1.O=P(O)(O)OP(=O)(O)O | 67.2 | 16.6 |  |